Retro-[2+2] cycloaddition, calculated barrier and reaction energy (gas phase, no zero-point energy; products apart; closed-shell steps only; machine-learned potential)

barrier, reaction energy in kJ/mol
COC[Si]1(C)CCS1>>C=C.COC[Si](C)=S  139 ± 2  122 ± 2
C[C@@H]1C(=N)C[C@@H]1C(O)O>>C/C=C\C(O)O.C=C=N  261 ± 3  129 ± 3
CC1(C(=O)N=O)CCN1>>C=C(C)C(=O)N=O.C=N  260 ± 9  57 ± 9
CC/C(=N\O)N1OCS1>>C=O.CC/C(N=S)=N\O  108 ± 9  -66 ± 9
C[C@@H]1CN(C)[C@H]1CN>>C/C=C/CN.C=NC  275 ± 9  72 ± 2
CC(C)[C@@H]1CS[C@H]1C>>C=CC(C)C.CC=S  298 ± 9  116 ± 2